Calculated reactions, lowest barriers found (gas phase, electronic energies)

product, barrier, reaction energy (kJ/mol)

Start: CO/C(N)=C(/C=C(C)C)N=O
COC(=N)/C(=C\C(C)C)N=O	158 ± 3	+5 ± 3
COC1(N)C(N=O)=CC1(C)C	222 ± 3	+99 ± 9

* * *

Start: C1O[C@H]2C[C@@H]1[SiH2]2
O=CCC1C[SiH2]1	220 ± 2	-6 ± 2
[SiH3]C1CC=CO1	239 ± 2	-35 ± 2
C=CCOC=[SiH2]	240 ± 2	+127 ± 2
C=COCC=[SiH2]	251 ± 9	+104 ± 2
C1[OH+][C@H]2C[C@@H]1[SiH-]2	254 ± 2	+214 ± 2

* * *

Start: CC12CSN(CO1)C2
CC1(CS)CN=CO1	228 ± 9	-53 ± 2
CC1=CSN(CO)C1	284 ± 2	+25 ± 2
C=C1CSN(CO)C1	293 ± 2	+46 ± 2
C[C@]12CN[C@H](O1)SC2	322 ± 3	-46 ± 2
CC1=CN(CO)SC1	342 ± 2	+29 ± 2
CC1CSN(C=O)C1	348 ± 9	-61 ± 2

* * *

Start: B/C=C(/CO)NC
C[NH+]1[BH2-]C=C1CO	65 ± 2	+4 ± 2
BCC1(NC)CO1	206 ± 2	+89 ± 2
C/[NH+]=C1/CC1[BH2-]O	254 ± 2	+67 ± 2
BC(C)C(=N)CO	306 ± 2	+8 ± 2